Calculated start, saddle point and product (gas phase, no zero-point energy; machine-learned potential, ±2 kJ/mol)

[BH3-]O/C(OCBr)=[O+]\C → BOC(OC)OCBr ([1,3] hydrogen shift)

16
reactant, positions in Å
C -1.45 1.55 1.61
O -0.09 1.45 1.23
C 0.20 0.52 0.34
O -0.66 -0.18 -0.18
O 1.48 0.51 0.13
C 1.98 -0.23 -1.01
Br -2.42 2.69 0.39
H -1.46 2.03 2.57
H -1.93 0.58 1.60
H 2.97 0.17 -1.18
H 2.02 -1.28 -0.77
H 1.34 -0.07 -1.87
B -0.59 -1.84 -0.55
H -0.30 -1.88 -1.71
H 0.25 -2.24 0.21
H -1.72 -2.16 -0.29

16
transition state, 51 kJ/mol above the reactant
C -1.69 1.13 1.29
O -0.30 1.06 1.19
C 0.20 0.35 0.16
O -0.57 -0.10 -0.77
O 1.44 0.76 -0.06
C 2.12 0.11 -1.14
Br -2.39 2.62 0.25
H -1.93 1.34 2.32
H -2.18 0.24 0.92
H 3.04 0.66 -1.26
H 2.33 -0.93 -0.87
H 1.52 0.14 -2.04
B -0.36 -1.47 -0.07
H 0.27 -2.23 -0.74
H 0.45 -1.01 0.83
H -1.33 -1.82 0.53

16
product, -97 kJ/mol relative to the reactant
C -1.49 1.70 0.75
O -0.61 0.84 1.40
C 0.16 0.04 0.58
O -0.68 -0.90 -0.06
O 0.78 0.82 -0.37
C 1.75 0.11 -1.12
Br -0.81 3.52 0.63
H -2.39 1.78 1.35
H -1.71 1.38 -0.26
H 2.24 0.84 -1.76
H 2.48 -0.36 -0.47
H 1.28 -0.66 -1.75
B -0.47 -2.23 0.09
H -1.21 -2.95 -0.49
H 0.87 -0.48 1.23
H 0.44 -2.61 0.76

Changing bonds at start, saddle and product (Å; atoms numbered as listed): B13–H15 1.20, 1.30, 2.48; C3–H15 2.77, 1.53, 1.09